Calculated reactions, lowest barriers found (gas phase, electronic energies; reactants and products apart; closed-shell steps only; from a machine-learned potential, ±0.03 eV)

**C=C1CC(O)CC(N(C)N)=N1**

| product | barrier (eV) | reaction energy (eV) | kind |
|---|---|---|---|
| C=C1CC(O)CC(N(C)[NH-])=[NH+]1 | 1.14 | 0.82 | [1,4] hydrogen shift |
| C=NC1=NC(=C)CC(O)C1.N | 2.90 | -0.14 | loss of ammonia |
| C=C1C=CCC(N(C)N)=N1.O | 2.99 | 0.37 | loss of water |
| C=C1CC(O)C/C(=N\N)N1C | 3.06 | -0.03 | [1,3] shift of a group |
| C=C(CC=O)/N=C(\C)N(C)N | 4.04 | 0.55 |  |

---

**FC1=CC1Br.SC1=C(OCl)C1**

| product | barrier (eV) | reaction energy (eV) | kind |
|---|---|---|---|
| F[C@H]1[C@@H](Br)[C@@H]1[C@@]1(OCl)CC1=S | 0.83 | -2.84 | addition |

---

**ClCCC1=CCO1**

| product | barrier (eV) | reaction energy (eV) | kind |
|---|---|---|---|
| C=CC(=O)CCCl | 1.19 | -1.14 | ring opening |
| C=CC1=CCO1.Cl | 2.63 | 0.69 | loss of hydrogen chloride |
| ClCCC1=[O+][CH-]C1 | 2.87 | 1.97 | [1,2] hydrogen shift |
| C#CCCCl.C=O | 3.25 | 0.94 | retro-[2+2] cycloaddition |
| CC(Cl)C1=CCO1 | 3.26 | -0.01 |  |
| OCC=C=CCCl | 3.47 | 0.10 |  |

---

**CC(=S)OCS.O/C=C\C1=CC1**

| product | barrier (eV) | reaction energy (eV) | kind |
|---|---|---|---|
| C[C@]1(OCS)S[C@@H]2CC2=C[C@H]1O | 1.10 | -0.98 | [4+2] cycloaddition |
| C=C(OCS)S[C@H]1C[C@@H]1/C=C\O | 1.19 | -1.02 | addition |

---

**CC(F)N(C)O.N/C=C(/F)PF**

| product | barrier (eV) | reaction energy (eV) | kind |
|---|---|---|---|
| C[C@H](F)N(C)O[C@](F)(CN)PF | 2.26 | -0.90 | addition |

---

**CCCNP/C(C)=C(/C)OC**

| product | barrier (eV) | reaction energy (eV) | kind |
|---|---|---|---|
| C.CCCN/P=C(\C)C(C)=O | 2.39 | -0.67 | loss of methane |

---

**C/N=C(\CC(=S)Cl)NC**

| product | barrier (eV) | reaction energy (eV) | kind |
|---|---|---|---|
| C=C(S)Cl.CN=C=NC | 1.86 | 1.31 |  |
| C=C(Cl)S/C(=N\C)NC | 2.13 | 0.25 | [1,3] shift of a group |

---

**CC(N)(NC=N)C1=CON1**

| product | barrier (eV) | reaction energy (eV) | kind |
|---|---|---|---|
| CC(N)(NC=N)C(=N)C=O | 1.00 | -2.72 | ring opening |
| CC1(NC=N)[NH2+]N/C1=C\[O-] | 1.48 | 0.55 | [1,5] shift of a group |
| C/C(N)=C1/NOC1NC=N | 1.68 | -0.29 | [3,3] sigmatropic shift |
| C/C(N)=C(/C=O)NNC=N | 1.93 | -1.91 |  |
| CC(N)(/N=C/N)C1=CON1 | 2.20 | 0.03 | [1,3] hydrogen shift |
| C[C@]1(N)NC=N[C@]12CON2 | 2.49 | -0.81 |  |
| C[C@](N)(NC=N)[C@@H]1[C]ON1 | 2.51 | 1.44 | [1,2] hydrogen shift |
| C[C@](N)(NC=N)[C@H]1[C]ON1 | 2.64 | 1.49 | [1,2] hydrogen shift |